Loss of formic acid, calculated (gas phase, no zero-point energy; closed-shell steps only; ±2 kJ/mol)

barrier in kJ/mol
CC(CP)OC=O>>C/C=C\P.O=CO  207
CNC(C)OC=O>>C/C=N\C.O=CO  78
CC(Cl)(C#CS)OC=O>>C=C(Cl)C#CS.O=CO  206
C=CC(O)/C(=C/C)C(O)O>>C=CC(O)/C=C/C.O=CO  338
CNC(C)OC=O>>C/C=N/C.O=CO  79
CNC(C)OC=O>>C=CNC.O=CO  127
CC(CP)OC=O>>C=CCP.O=CO  221